Calculated relative energies of isomers, eV (electronic energies, gas phase; best shapes found)

isomer,energy
C=N/N=C1/CC1(Cl)Br,0.00
ClC1=C(N/N=C/Br)C1,0.48 ± 0.02
ClC1=C(/N=N/CBr)C1,0.82 ± 0.02

isomer,energy
NC1C/C1=C1\CC=N1,0.00
C=NC(=C)C1=CC1N,0.23 ± 0.02
NC1C=C1C1=NCC1,0.33 ± 0.02
[NH2+]=CC=C=C1CC[N-]1,0.81 ± 0.02

isomer,energy
N/N=C/C1(Br)CCC1,0.00
N=NCC1(Br)CCC1,0.24 ± 0.02
N=NC[C@@H]1CC[C@@H]1Br,0.31 ± 0.02

isomer,energy
C#CCC(O)OC,0.00
C=C1OCC1OC,0.14 ± 0.01
COC=C=CCO,0.40 ± 0.01
C#CC(CO)OC,0.41 ± 0.01